Loss of acetylene, calculated reaction energy (electronic energies, gas phase; products apart; closed-shell steps only; ±2 kJ/mol)

reaction energy in kJ/mol
C=CC/C(=C/CC)OC | C#C.C=C(CCC)OC | 143
C#CC(CC)(CC)OCC | C#C.C/C=C(/CC)OCC | 103
C=CCC(=S)CF | C#C.C=C(S)CF | 171
C=CNC=C=NC | C#C.C/N=C/C=N | 87
C#C[Si](C)(CC)NC | C#C.CC/[Si](C)=N/C | 257